Hydrogen transfer between molecules, calculated barrier and reaction energy (electronic energies, gas phase; relative to the pair in contact; products in contact; from a machine-learned potential, ±0.8 kcal/mol)

(barrier, reaction energy; kcal/mol)
C=[N+]([O-])[O-].CC(=O)P(C)C>>C=C([O-])P(C)C.C[N+](=O)[O-]  20.4  3.0
C=[N+]([O-])[O-].CC(=O)C/C=C\C#N>>C/C([O-])=C/C=C\C#N.C=[N+]([O-])O  11.2  5.3
C=[N+]([O-])[O-].CC(=O)C/C=C\C#N>>C=C([O-])C/C=C\C#N.C[N+](=O)[O-]  22.1  6.9
C=[N+]([O-])[O-].CC(=O)P(C)C>>C=P(C)=C(C)[O-].C[N+](=O)[O-]  29.9  27.1